Calculated relative energies of isomers, eV (gas phase, electronic energies; best shapes found; from a machine-learned potential, ±0.03 eV)

isomer,energy
C#C/C=C(\C)C(=C)N,0.00
C#C/C=C(/C)C(=C)N,0.16
C=C1[C@H]2CC(=N)[C@@]12C,0.42
C#CC1CC(N)=C1C,0.43
C#CC(C)C(C)=C=N,0.57

isomer,energy
C=C(C)N[Si](Br)(COC)OC,0.00
C=C(C)N[Si@@](C)(O)[C@H](Br)OC,0.34
C=C(C)N[Si@H](OC)[C@H](Br)OC,1.45
CO[C@@H](Br)[Si@H](N=C(C)C)OC,1.53
C=C(N)C[Si@H](OC)[C@H](Br)OC,2.17
COC(Br)/[Si](=[NH+]/[C-](C)C)OC,2.75

isomer,energy
C[C@H]1C=N[C@](O)(F)C1=O,0.00
CC(C=N)C(=O)C(=O)F,0.08
C[C@H]1C=N[C@]1(O)C(=O)F,0.66

isomer,energy
CC(C=O)C/C=C\S,0.00
CC(C=O)C/C=C/S,0.01
C=CC(S)O/C=C/C,0.78

isomer,energy
N#C/C=C/CC(C=O)C1CC1,0.00
C=C/C=C\COC(C#N)C=C,0.78
C=CC(C#N)O/C=C/C1CC1,1.04
C=CC=C=NC(C=O)C1CC1,1.30
C=CC1(O/C=C/C2CC2)C=N1,2.50

isomer,energy
NC[C@H]1CC[C@H](O)[C@H]1CP,0.00
C[C@H](O)[C@H]1CP[C@]1(C)CN,0.25
C=C(CN)[C@H](CP)[C@H](C)O,0.53